Partners for Clc1ccc[nH]1: lowest calculated barriers found (electronic energies, gas phase; relative to separate molecules; products in contact)

barrier and reaction energy in kcal/mol
ozone → OOOC1C=CC(Cl)=N1   5 ± 2   -35 ± 1
borane → Cl[BH2-]C1=[NH+]C=CC1   6 ± 1   -49 ± 1
dimethylborane → CB(C)[C@H]1C=CN[C@@H]1Cl   17 ± 1   -17 ± 1
formonitrile oxide → ClC1=C[C@H]2C=NO[C@H]2N1   18 ± 1   -28 ± 1
hydrazine → Clc1ccc[n-]1.N[NH3+]   20 ± 1   +17 ± 1
nitrone → CN([O-])CC1C=CC(Cl)=[NH+]1   25 ± 2   +24 ± 2
1,3-butadiene → C=C[C@H]1C[C@]2(Cl)C=C[C@H]1N2   27 ± 1   -6 ± 1
1-methoxybutadiene → CO/C=C/[C@H]1C[C@@]2(Cl)C=C[C@@H]1N2   31 ± 1   -4 ± 1
furan → Cl[C@]12C=C[C@H](N1)[C@@H]1C=CO[C@@H]12   33 ± 1   +7 ± 1
imidazole → Cl[C@]12C=C[C@H](N1)[C@@H]1N=CN[C@@H]12   33 ± 1   +8 ± 1
2-methoxybutadiene → COC1=CC[C@H]2C=C(Cl)N[C@H]2C1   35 ± 1   -20 ± 1
methyl vinyl ether → CO[C@H](C)[C@H]1C=CN=C1Cl   38 ± 1   -10 ± 1
hydrogen sulfide → SC1(Cl)C=CCN1   38 ± 1   +2 ± 1
pyrrole → ClC1=NC=C[C@H]1[C@H]1CC=CN1   43 ± 1   +12 ± 1